Computed reactions, easiest found (gas phase, electronic energies; reactants and products apart; from a machine-learned potential, ±0.8 kcal/mol)

Reactant: BrC1C[SiH2]S1.C=C1C(=O)N1C
Product: C=C1[C@H](O[Si@@H]2C[C@@H](Br)S2)N1C
Barrier: 22.5 kcal/mol
Reaction energy: -49.4 kcal/mol

Reactant: BrC1C[SiH2]S1.C=C1C(=O)N1C
Product: CC1=C(O[Si@H]2C[C@H](Br)S2)N1C
Barrier: 36.1 kcal/mol
Reaction energy: -17.7 kcal/mol

Reactant: CCSC#CN(C)C
Product: C=C.CN(C)C=C=S
Barrier: 45.0 kcal/mol
Reaction energy: 17.1 kcal/mol